Calculated reactions and barriers (gas phase, electronic energies; relative to the pair in contact; products in contact; closed-shell steps only)

reactant: O=S(=O)(Cl)C[CH:1]=[CH2:2].[N+](=[O:3])=[O:4]
product: O=S(=O)(Cl)C[CH:1]1[CH2:2][O:3]N=[O+:4]1
bonds: formed C1–O4, C2–O3
barrier: 66 ± 3 kJ/mol
reaction energy: -99 ± 3 kJ/mol

* * *

reactant: Nc1ccc([CH2:1]S(=O)(=O)Cl)[cH:2][cH:3]1.O=[N+:4]=O
product: [NH2+]=C1C=C/C(=[CH:1]/S(=O)(=O)Cl)[CH2:2][CH:3]1[N+:4](=O)[O-]
bonds: broken C1–H5; formed C2–H5, C3–N4
barrier: 388 ± 5 kJ/mol
reaction energy: -71 ± 4 kJ/mol

* * *

reactant: C[O:2][C:1](=O)CS(=O)(=O)Cl.O=[N+:3]=O
product: C[O:2][N+:3](=O)[O-].O=S(=O)(Cl)C[C:1]#[O+]
bonds: broken C1–O2; formed O2–N3
barrier: 49 ± 4 kJ/mol
reaction energy: 10 ± 4 kJ/mol

* * *

reactant: C=[OH+:3].C[S:1](=O)(=O)[Cl:2]
product: C=[O+:3][S:1](C)(=O)=O.[ClH:2]
bonds: broken S1–Cl2, O3–H4; formed S1–O3, Cl2–H4
barrier: 99 ± 2 kJ/mol
reaction energy: 28 ± 2 kJ/mol